[1,5] hydrogen shift, calculated (gas phase, no zero-point energy; closed-shell steps only; from a machine-learned potential)

barrier, reaction energy in kcal/mol
CC1OCC(O)=C1C=O>>CC1OCC(=O)/C1=C\O  4.3 ± 0.4  -2.1 ± 0.4
CN/C(C#N)=C(/O)C(=O)Cl>>C/N=C(C#N)/C(O)=C(\O)Cl  14.6 ± 0.7  +12.3 ± 0.7
CC(C)=C1NCP/C1=C(\C)O>>CC(=O)C1=C(C(C)C)NCP1  14.6 ± 0.8  -13.7 ± 0.8
NC1N=C(F)C=C1[SiH3]>>NC1=NC(F)=CC1[SiH3]  28.2 ± 0.6  -6.5 ± 0.6
C=N/C(C)=C(\S)C(N)CC>>CCC(N)C(=S)/C(C)=N\C  30.0 ± 0.7  -2.8 ± 0.7
COC1=C(O)C=CC1CCl>>COC1=C(CCl)CC=C1O  30.9 ± 0.7  -3.4 ± 0.7
SC1=C2CC2=CC1>>SC1C=CC2=C1C2  31.3 ± 0.5  -0.3 ± 0.5
C/C(F)=N\CN(C)C>>C=C(F)[N-]C[NH+](C)C  36.1 ± 0.6  +35.1 ± 0.6
C/C=C(C)/C(C)=C\CN>>CC/C(C)=C(C)\C=C/N  38.6 ± 0.6  -5.3 ± 0.6
NNCC1=CC1=S>>N=[NH+]CC1=C([S-])C1  42.2 ± 0.6  +36.4 ± 0.5
CC(C)=NC(C)=C(C)C>>C=C(C)/N=C(/C)C(C)C  44.3 ± 0.6  +2.7 ± 0.7
N#CSc1cc(N)[nH]n1>>N#CSc1cc(N)n[nH]1  47.4 ± 0.6  -0.5 ± 0.6
CC1C2=NCOC=C2P1C>>CC1C2=C(COC=N2)P1C  47.5 ± 0.7  -3.5 ± 0.7
C=C/C(=C(\O)SC=O)C(C)C>>C/C=C(/C(=O)SC=O)C(C)C  54.1 ± 0.8  -15.4 ± 0.8
CN/C(C#N)=C(/O)C(=O)Cl>>CNC(=C=N)C(=O)C(=O)Cl  55.8 ± 0.7  +22.3 ± 0.7
C=C1NC/C1=C(/C)O>>C=C1[NH2+]C/C1=C(/C)[O-]  58.1 ± 0.6  +24.3 ± 0.6
Bc1c(C)nc(C=N)n1C>>[BH2-]=C1C(C)=N/C(=C/N)[N+]1=C  61.1 ± 0.7  +32.8 ± 0.7
C=C/C=[NH+]/COC>>C/C=C\[NH+]=C/OC  61.4 ± 0.5  -9.3 ± 0.5
C=C1NC/C1=C(/C)O>>C=C(O)[C-]1C[NH2+]C1=C  77.8 ± 0.6  +44.8 ± 0.6
C/C(O)=C/C(S)=C/S>>C=C(O)/C=C(\S)CS  83.5 ± 0.6  +4.5 ± 0.6